Calculated barriers (gas phase, no zero-point energy; closed-shell steps only; ±1.4 kJ/mol)

Reactions of CCC/C(=C\O)OC

| product | barrier (kJ/mol) |
|---|---|
| CCCC(C=O)OC | 279 |
| C=C(C=O)OC.CC | 288 |